Substituent effects on [R]n1ccnn1 (ring opening), calculated (gas phase, electronic energies; closed-shell steps only; lowest routes found; from a machine-learned potential)

R = amino: Nn1ccnn1 → [N-]=[N+]=C/C=N\N

barrier, reaction energy (kcal/mol)
R = ethynyl, 42.9 ± 0.5, 12.6 ± 0.5
R = 2-furyl, 46.2 ± 0.8, 17.5 ± 0.7
R = phenyl, 50.5 ± 0.8, 22.9 ± 0.8
R = cyanomethyl, 53.6 ± 0.6, 21.8 ± 0.6
R = carboxymethyl, 55.5 ± 0.6, 26.0 ± 0.6
R = amino, 56.5 ± 2.0, 19.9 ± 0.4
R = methyl, 57.9 ± 0.4, 26.7 ± 0.4